Calculated reactions (gas phase, no zero-point energy; relative to separate molecules; closed-shell steps only)

product, barrier (kJ/mol)

# [SiH3]CNC1CO1
OC/C=N/C[SiH3]	130 ± 2
O=CCNC[SiH3]	160 ± 2
C1CO[SiH2]CN1	179 ± 2
CC1NC[SiH2]O1	241 ± 2
OC[CH-]/[NH+]=C/[SiH3]	245 ± 2
OC/C=N\C[SiH3]	258 ± 2
O/C=C/NC[SiH3]	290 ± 2

* * *

# O=C(F)CC1CC1.[CH2-][S+](C)C
C[S+](C)C.[O-]/C(F)=C\C1CC1	58 ± 3

* * *

# CCNC1(OC)CC1
CC/N=C(/CC)OC	256 ± 9
CCN=C1CC1.CO	276 ± 2
CCNC1=CC1.CO	310 ± 2
C=C.COC1(N)CC1	316 ± 2
C.C=NC1(OC)CC1	392 ± 9

* * *

# C1COOC1.PCC1NN1
OCCCON1NC1CP	198 ± 9

* * *

# C/C(C(S)=C=O)=C1\[C@@H](C)[C@@H]1N
C/C=C1\C(C)=C(S)C(=O)C1N	104 ± 3
C/C(=C1/SC1=O)[C@H]1[C@@H](C)[C@@H]1N	135 ± 3
C/C=C1/C(C)=C(S)C(=O)C1N	151 ± 9
C/C(=C\C(C)C=N)C(S)=C=O	251 ± 9

* * *

# C/C=C1\COCCOC1=C=O
C=COC/C(=C\C)C(=O)C=O	218 ± 2
C=C(CC)C(=C=O)OCC=O	239 ± 2
CCC(=C=C=O)COCC=O	269 ± 2
C=CC(=C)C(=C=O)OCCO	277 ± 2
C/C=C(/C#CO)COCC=O	314 ± 2